Addition, calculated (gas phase, electronic energies; relative to separate molecules; closed-shell steps only; machine-learned potential)

barrier, reaction energy in kJ/mol
C=C(C)PCBr.O=c1[nH][nH]c(=S)o1>>CC(C)(PCBr)n1[nH]c(=S)oc1=O  134 ± 4  -89 ± 4
CC(F)(F)CN.N#COc1ncon1>>CC(F)(F)CNC1NC(OC#N)=NO1  180 ± 4  5 ± 4
CNC=C=CBr.CNCOC=O>>C/N=C\C(=C\Br)OCOCNC  268 ± 4  -8 ± 4
N#CCC#CN.O[C@H]1C[C@@H](F)C1>>N#CC/C=C(\N)O[C@H]1C[C@@H](F)C1  183 ± 4  -162 ± 4
CC1CC=C1F.FN1OSOC2=C1ON2>>C[C@@H]1C[C@@H]([C@@]23ON=C2OSON3F)[C@@H]1F  103 ± 5  -246 ± 5
CC(C)SC=S.OC1=NCCN1>>CC(C)SCSN1CCNC1=O  94 ± 4  -100 ± 4
C/C=N/CC=O.CC#C/C=N/Br>>CC(=C=C=NBr)C(C)NCC=O  144 ± 4  -46 ± 4
CC1=C2PN2N=C1F.N/C=N\C[SiH3]>>C[C@@]1(N(C=N)C[SiH3])C(F)=NN2P[C@H]21  141 ± 4  -100 ± 4
C=NCF.O=c1ncc#c[nH]1>>O=c1ncc(C/N=C\F)c[nH]1  11 ± 3  -419 ± 3
C#CC(=C)C=O.C=NSCC=S>>C#C/C(=C/[O-])CC/N=[S+]/CC=S  76 ± 9  55 ± 9